Computed reactions and their energies (electronic energies, gas phase; reactants and products apart; closed-shell steps only; from a machine-learned potential, ±2 kJ/mol)

reaction, reaction energy (kJ/mol)
COCC1CS1 >> C=C(S)COC  4
COCC1CS1 >> COC/C=C/S  14
COCC1CS1 >> CO/C=C/CS  -3
COCC1CS1 >> C=CCSOC  49
COCC1CS1 >> C=C1CS1.CO  100
C/C=N\C(=C=CO)OC >> C=C/N=C(\C=C\O)OC  -114
C/C=N\C(=C=CO)OC >> C/C=N\C(=C/C=O)OC  -122
C/C=N\C(=C=CO)OC >> C#C/C(=N\C(C)O)OC  -42
C/C=N\C(=C=CO)OC >> C=O.CCN=C=C=CO  67
C/C=N\C(=C=CO)OC >> C/C=N\C#CCO.C=O  76
CC(=O)CC1CS1.NN >> C[C@@](O)(C[C@H]1CS1)NN  -58
CC(=O)CC1CS1.NN >> CC(=O)CC(S)CNN  -70
CO/C(=C\O)SONBr >> COC(=S)C(O)Br.N=O  -65
Br.ClCC1CS1 >> SCC(Br)CCl  -75
Br.ClCC1CS1 >> SC(CCl)CBr  -75
C=C1COB(C)O1 >> CB1CC(=O)CO1  78
C=C1COB(C)O1 >> C=C(C=O)OBC  196
C=C1COB(C)O1 >> CB1O[C@H]2C[C@H]2O1  61
C=C1COB(C)O1 >> C#CCOB(C)O  118